Partners for CC(C)(C)CC(=O)Cl: lowest calculated barriers found (gas phase, electronic energies; reactants and products apart; closed-shell steps only; from a machine-learned potential, ±0.7 kcal/mol)

methylamine: CNC(=O)CC(C)(C)C.Cl, barrier 4.0 kcal/mol, ΔE -14.1 kcal/mol
hydroxylamine: CC(C)(C)CC(=O)NO.Cl, barrier 4.9 kcal/mol, ΔE -8.9 kcal/mol
dimethylborane: CB(C)Cl.CC(C)(C)CC=O, barrier 9.4 kcal/mol, ΔE -26.7 kcal/mol
hydrazine: CC(C)(C)CC(=O)NN.Cl, barrier 11.7 kcal/mol, ΔE -15.3 kcal/mol
methanethiol: CSC(=O)CC(C)(C)C.Cl, barrier 19.5 kcal/mol, ΔE -7.4 kcal/mol
formic acid: CC(C)(C)CC(O)(Cl)OC=O, barrier 19.8 kcal/mol, ΔE 1.0 kcal/mol
hydrogen bromide: CC(C)(C)CC(=O)Br.Cl, barrier 19.9 kcal/mol, ΔE -1.4 kcal/mol
hydrogen sulfide: CC(C)(C)CC(=O)S.Cl, barrier 27.3 kcal/mol, ΔE -2.1 kcal/mol
imidazole: CC(C)(C)CC(=O)n1ccnc1.Cl, barrier 34.9 kcal/mol, ΔE -3.5 kcal/mol
trimethylamine: CC(C)(C)C.CN(C)CCl.[C-]#[O+], barrier 93.5 kcal/mol, ΔE 4.6 kcal/mol